Computed reactant, transition state and product (gas phase, no zero-point energy; machine-learned potential, ±0.5 kcal/mol)

C=C=C1SC1(C)Br → C=C1S/C1=C(\C)Br ([1,3] shift of a group)

Start (Å)
C -2.542 0.391 1.091
C -1.390 -0.129 0.749
C -0.240 -0.623 0.430
S 0.684 -2.102 0.222
C 1.119 -0.337 0.010
C 1.423 0.177 -1.370
Br 2.285 0.430 1.343
H -3.307 0.590 0.353
H -2.755 0.639 2.122
H 1.286 1.257 -1.391
H 2.451 -0.051 -1.641
H 0.746 -0.289 -2.084

Saddle point (Å), 30 kcal/mol above the start
C -2.304 0.212 1.593
C -1.323 -0.176 0.831
C -0.302 -0.641 0.096
S -0.076 -2.242 -0.483
C 0.818 0.175 -0.218
C 1.577 0.144 -1.493
Br 1.501 1.329 1.090
H -3.110 0.819 1.202
H -2.337 -0.065 2.640
H 1.786 1.167 -1.807
H 2.532 -0.368 -1.376
H 0.997 -0.399 -2.238

Product (Å), -9 kcal/mol from the start
C -2.154 -0.326 1.751
C -1.341 -0.639 0.754
C -0.236 -0.323 -0.049
S -0.988 -1.871 -0.479
C 0.756 0.486 -0.384
C 1.748 0.268 -1.470
Br 0.939 2.086 0.617
H -1.998 0.599 2.287
H -2.966 -0.974 2.040
H 1.698 1.073 -2.202
H 2.760 0.250 -1.064
H 1.545 -0.679 -1.965

Changing bonds at start, saddle and product (Å; atoms numbered as listed): S4–C5 1.83, 2.59, 2.93; C2–S4 2.91, 2.75, 1.78


CNOC#CC(=O)Cl → C=N.O=C=CC(=O)Cl

Start (Å)
C -0.273 1.911 -0.399
N -0.937 1.041 -1.359
O -1.598 -0.048 -0.612
C -0.759 -0.821 -0.015
C 0.031 -1.557 0.532
C 0.955 -2.406 1.198
O 0.718 -3.372 1.847
Cl 2.631 -1.850 0.956
H -1.029 2.407 0.203
H 0.257 2.658 -0.988
H 0.439 1.391 0.244
H -0.237 0.542 -1.904

Saddle point (Å), 12 kcal/mol above the start
C 0.030 1.517 -0.559
N -1.244 1.358 -1.129
O -1.782 -0.447 -0.854
C -0.955 -1.010 -0.167
C 0.056 -1.301 0.498
C 0.941 -1.937 1.400
O 0.880 -3.050 1.818
Cl 2.257 -0.837 1.885
H 0.005 2.261 0.233
H 0.832 1.683 -1.277
H 0.326 0.551 -0.030
H -1.151 1.109 -2.113

Product (Å), -63 kcal/mol from the start
C 1.045 2.237 -0.686
N 0.294 1.466 -1.363
O -2.725 -2.427 -0.328
C -1.769 -1.856 -0.047
C -0.666 -1.184 0.271
C 0.079 -1.672 1.408
O -0.157 -2.613 2.099
Cl 1.522 -0.658 1.727
H 1.234 1.998 0.355
H 1.518 3.129 -1.092
H -0.382 -0.320 -0.321
H 0.203 1.798 -2.321

Bond lengths, start to saddle to product (Å; atoms in order): C1–H11 1.09, 1.14, 2.95; N2–O3 1.48, 1.90, 5.03; C5–H11 2.99, 1.94, 1.09


OC1O[C]C=C1[SiH3] → O=C=C/C([SiH3])=C/O (ring opening)

Start (Å)
O 1.350 0.947 1.366
C 0.461 -0.092 1.207
O -0.623 -0.014 2.210
C -1.821 -0.088 1.695
C -1.597 -0.150 0.211
C -0.286 -0.154 -0.091
Si 0.511 -0.223 -1.771
H 0.911 1.766 1.119
H 0.995 -1.012 1.437
H -2.416 -0.187 -0.492
H -0.558 -0.224 -2.783
H 1.320 -1.451 -1.881
H 1.383 0.951 -1.950

Saddle point (Å), 12 kcal/mol above the start
O 1.643 0.815 1.169
C 0.613 -0.062 1.149
O -0.953 0.022 2.418
C -1.886 -0.294 1.696
C -1.598 -0.230 0.256
C -0.258 -0.161 0.002
Si 0.413 -0.106 -1.737
H 1.395 1.608 0.684
H 0.858 -0.957 1.705
H -2.363 -0.330 -0.497
H -0.720 -0.043 -2.674
H 1.237 -1.296 -2.010
H 1.250 1.102 -1.883

Product (Å), -36 kcal/mol from the start
O 2.116 0.847 0.818
C 1.010 0.090 0.998
O -2.501 -0.280 2.462
C -1.860 -0.616 1.552
C -1.126 -0.982 0.521
C 0.050 -0.178 0.096
Si 0.059 0.423 -1.658
H 2.135 1.178 -0.086
H 0.970 -0.302 2.006
H -1.437 -1.873 -0.007
H -1.026 1.393 -1.894
H -0.110 -0.717 -2.579
H 1.352 1.085 -1.954

Bond lengths, start to saddle to product (Å; atoms in order): C2–O3 1.48, 2.02, 3.82